Calculated reactions (gas phase, electronic energies; closed-shell steps only; machine-learned potential, ±0.5 kcal/mol)

Cc1ccc([CH2:1]CC[CH:2]=[O:3])[cH:4]c1>>CC1=C[C@H:4]2C(=[CH:1]CC[C@H:2]2[OH:3])C=C1
broken C1–H5; formed C2–C4, O3–H5
Ea = 59 kcal/mol; reaction energy 17 kcal/mol

Cc1c[cH:4]c(CCC[CH:1]=[O:2])c[cH:3]1>>CC1=C[C@H:4]2C3=C[C@@H:3]1[C@H:1](CCC3)[O:2]2
formed C1–C3, O2–C4
Ea = 64 kcal/mol; reaction energy 52 kcal/mol